Easiest reactions found, calculated (electronic energies, gas phase; ±0.6 kcal/mol)

reaction, reaction energy, barrier (kcal/mol)
C/C=C\CCN=C=C=O >> C[C@@H]1C(=O)C2=NCC[C@@H]21  -33.6  14.3